Lowest calculated barriers found (gas phase, electronic energies; relative to separate molecules; products apart, ions in contact; closed-shell steps only; machine-learned potential)

# C#CC(C)(N)Br.SC1=NCCC1

| product | barrier (kJ/mol) | reaction energy (kJ/mol) | kind |
|---|---|---|---|
| CC(N)(Br)/C=C/N1CCCC1=S | 102 ± 4 | -221 ± 4 | addition |
| C=C(N1CCCC1=S)C(C)(N)Br | 124 ± 4 | -195 ± 4 | addition |
| C=C([C@](C)(N)Br)[C@]1(S)CCC=N1 | 180 ± 4 | -134 ± 4 | addition |


# BNSC(C)(F)CCC

| product | barrier (kJ/mol) | reaction energy (kJ/mol) | kind |
|---|---|---|---|
| CCC/C(C)=[S+]\N[BH2-]F | 120 ± 3 | 42 ± 3 | [1,4] shift of a group |
| F.[BH2-]=N/[S+]=C(\C)CCC | 183 ± 3 | 148 ± 3 | loss of hydrogen fluoride |
| BNS/C(C)=C/CC.F | 218 ± 3 | 62 ± 3 | loss of hydrogen fluoride |
| B=N.CCCC(C)(F)S | 294 ± 3 | 50 ± 3 |  |
| CCCC(C)(F)[NH+]1[BH2-]S1 | 316 ± 3 | 24 ± 3 |  |


# NN1PC1F.O=C1C=NC(Cl)N=N1

| product | barrier (kJ/mol) | reaction energy (kJ/mol) | kind |
|---|---|---|---|
| N#N.NN1[C@H](F)P1[C@@H](C=O)/N=C\Cl | 175 ± 9 | -292 ± 4 |  |


# CC[C@](O)(COC)[C@H](C)O

| product | barrier (kJ/mol) | reaction energy (kJ/mol) | kind |
|---|---|---|---|
| C=CC(O)(CC)COC.O | 305 ± 2 | 74 ± 2 | loss of water |
| C/C=C(/COC)C(C)O.O | 332 ± 2 | 80 ± 2 | loss of water |
| CC/C(COC)=C(/C)O.O | 337 ± 2 | 64 ± 2 | loss of water |
| CCC(=O)C(C)O.COC | 377 ± 2 | 55 ± 2 |  |
| CC[C@H](O)[C@](O)(CC)CO | 453 ± 2 | -28 ± 2 |  |


# CC(C)(F)C(N)(Br)CC=S

| product | barrier (kJ/mol) | reaction energy (kJ/mol) | kind |
|---|---|---|---|
| CC(C)(F)C(=[NH2+])CC=S.[Br-] | 81 ± 3 | 22 ± 3 | dissociation |
| CC(C)(F)C(N)(Br)/C=C/S | 244 ± 3 | 9 ± 3 | [1,3] hydrogen shift |
| C=C(C)C(N)(Br)CC=S.F | 251 ± 3 | 68 ± 3 | loss of hydrogen fluoride |
| C[C@@](F)(Br)[C@@](C)(N)CC=S | 254 ± 3 | 14 ± 3 |  |


# CCC(O)(NC)C(C)=S

| product | barrier (kJ/mol) | reaction energy (kJ/mol) | kind |
|---|---|---|---|
| CCC(=O)C(C)=S.CN | 150 ± 3 | 48 ± 3 | loss of methylamine |
| C=C.CN/C(O)=C(/C)S | 210 ± 3 | 110 ± 3 | loss of ethylene |
| C/C=C(\NC)C(C)=S.O | 225 ± 3 | 44 ± 3 | loss of water |
| CC/C(=N\C)C(C)=S.O | 228 ± 3 | 40 ± 3 | loss of water |
| CC/C(=N/C)C(C)=S.O | 248 ± 3 | 51 ± 3 | loss of water |


# CN1C[C@H]1[C@H](O)F

| product | barrier (kJ/mol) | reaction energy (kJ/mol) | kind |
|---|---|---|---|
| CN1CC1C=O.F | 196 ± 2 | 47 ± 2 | loss of hydrogen fluoride |
| C[NH+]1C[C-]1C(O)F | 285 ± 2 | 198 ± 2 | [1,2] hydrogen shift |
| CN1C/C1=C\O.F | 290 ± 2 | 135 ± 2 | loss of hydrogen fluoride |
| CN(/C=C\O)CF | 312 ± 2 | -21 ± 2 |  |
| CN1C/C1=C/F.O | 388 ± 2 | 145 ± 2 | loss of water |


# CCCC(C)(N)C(C)(C)C

| product | barrier (kJ/mol) | reaction energy (kJ/mol) | kind |
|---|---|---|---|
| CC(=N)C(C)(C)C.CCC | 409 ± 3 | 49 ± 3 |  |
| C.CC/C=C(/N)C(C)(C)C | 425 ± 9 | 77 ± 3 | loss of methane |


# CC=C=C(N)N(C)N

| product | barrier (kJ/mol) | reaction energy (kJ/mol) | kind |
|---|---|---|---|
| C/C=C\C(=N)N(C)N | 188 ± 2 | -102 ± 2 | [1,3] hydrogen shift |
| CC=C=C([NH-])[NH+](C)N | 216 ± 2 | 136 ± 2 | [1,3] hydrogen shift |
| C=NN.CCC#CN | 221 ± 2 | 73 ± 2 |  |
| C/C=C(C)\C(N)=N\N | 274 ± 2 | -149 ± 2 | [1,3] shift of a group |
| C=NC(N)=C=CC.N | 299 ± 2 | -31 ± 2 | loss of ammonia |


# NC1NC(=S)S1.O=C1C=CN=N1

| product | barrier (kJ/mol) | reaction energy (kJ/mol) | kind |
|---|---|---|---|
| O[C@]1(N[C@H]2NC(=S)S2)C=CN=N1 | 143 ± 4 | -50 ± 4 | addition |


# C=C=C(F)CO.NCN/N=C/Cl

| product | barrier (kJ/mol) | reaction energy (kJ/mol) | kind |
|---|---|---|---|
| C#C[C@](F)(CO)[C@@H](Cl)NNCN | 142 ± 4 | -75 ± 4 | addition |


# CCC1(C)CNC=C1C

| product | barrier (kJ/mol) | reaction energy (kJ/mol) | kind |
|---|---|---|---|
| CC[C@]1(C)C=[NH+][CH-][C@H]1C | 257 ± 3 | 138 ± 3 | hydrogen shift |
| C.CCC1=C(C)C=NC1 | 315 ± 3 | 34 ± 3 | loss of methane |
| C=[NH+][CH-]/C(C)=C(/C)CC | 321 ± 9 | 176 ± 3 | ring opening |
| C=N/C=C(/C)C(C)CC | 452 ± 3 | 56 ± 3 |  |